Partners for C=CC=C: lowest calculated barriers found (electronic energies, gas phase; relative to the pair in contact; products in contact)

hydronium: O.[CH2+]/C=C\C, barrier 2.0 ± 0.2 kcal/mol, ΔE -6.3 ± 0.2 kcal/mol
cyanomethanide: C=C[CH-]CCC#N, barrier 6.2 ± 0.5 kcal/mol, ΔE -13.0 ± 0.5 kcal/mol
methaniminium: C=C[CH+]CCN, barrier 6.2 ± 0.4 kcal/mol, ΔE 4.9 ± 0.4 kcal/mol
hydroxide: C=[C-]C=C.O, barrier 8.9 ± 0.2 kcal/mol, ΔE 7.4 ± 0.2 kcal/mol
methoxide: CO.[CH-]=CC=C, barrier 9.9 ± 0.3 kcal/mol, ΔE 9.6 ± 0.3 kcal/mol
methanethiolate: C=C[CH-]CSC, barrier 12.4 ± 0.4 kcal/mol, ΔE 12.0 ± 0.4 kcal/mol
acetaldehyde enolate: C=C[CH-]CCC=O, barrier 15.0 ± 0.3 kcal/mol, ΔE 0.4 ± 0.3 kcal/mol
acetylium: C=C=O.[CH2+]/C=C/C, barrier 19.0 ± 0.4 kcal/mol, ΔE 12.7 ± 0.3 kcal/mol
borohydride: [BH3-]C/C=C\C, barrier 25.0 ± 0.4 kcal/mol, ΔE -29.5 ± 0.4 kcal/mol
azide ion: C=CC1C[N-]N=N1, barrier 25.6 ± 0.5 kcal/mol, ΔE 3.8 ± 0.5 kcal/mol
dihydrogen phosphate: C=CCCOP(=O)([O-])O, barrier 29.5 ± 0.7 kcal/mol, ΔE -3.3 ± 0.6 kcal/mol
nitrite: O=NC/C=C\C[O-], barrier 34.0 ± 0.5 kcal/mol, ΔE 17.3 ± 0.5 kcal/mol